Easiest reactions found, calculated (gas phase, no zero-point energy; reactants and products apart; from a machine-learned potential)

Reactions of COC(C)C(=O)OC(C)C

| product | barrier (kcal/mol) | reaction energy (kcal/mol) | kind |
|---|---|---|---|
| C=CC.COC(C)C(=O)O | 52.5 ± 0.4 | 19.3 ± 0.4 | loss of propene |
| CO/C(C)=C(/O)OC(C)C | 76.8 ± 0.4 | 28.5 ± 0.4 | [1,3] hydrogen shift |
| CC(C)O.COC(C)=C=O | 80.1 ± 0.4 | 50.0 ± 0.4 |  |

* * *

Reactions of C/N=C(\Cl)C=N.S=CC#CSS

| product | barrier (kcal/mol) | reaction energy (kcal/mol) | kind |
|---|---|---|---|
| C/N=C(\Cl)C1NC(SS)=C=CS1 | 15.9 ± 0.8 | -19.9 ± 0.8 | [4+2] cycloaddition |
| C/N=C(\Cl)C1NSC=C=C1SS | 18.6 ± 0.9 | -9.5 ± 0.8 | [4+2] cycloaddition |
| CN1SC=C=C(SS)C1(Cl)C=N | 26.2 ± 0.9 | -2.9 ± 0.8 | [4+2] cycloaddition |
| C=NC(Cl)(C=N)SCC#CSS | 29.4 ± 0.9 | -7.9 ± 0.8 | addition |
| C=N/C(Cl)=C/NSC=C=CSS | 33.3 ± 0.8 | -9.6 ± 0.8 | addition |

* * *

Reactions of N=C(F)C1=CO1.NCC(O)(F)F

| product | barrier (kcal/mol) | reaction energy (kcal/mol) | kind |
|---|---|---|---|
| N=C(F)/C(=C/[O-])[NH2+]CC(O)(F)F | -0.5 ± 2.2 | -80.0 ± 0.8 |  |

* * *

Reactions of O[C@@H]1OC[C@]2(NS2)O1

| product | barrier (kcal/mol) | reaction energy (kcal/mol) | kind |
|---|---|---|---|
| O=COC1(CO)NS1 | 42.4 ± 0.6 | -2.1 ± 0.6 |  |